Computed activation energies (gas phase, no zero-point energy; relative to separate molecules; closed-shell steps only; machine-learned potential)

**CC(C)(C)C(=S)CC1CC1**

| product | barrier (kcal/mol) | kind |
|---|---|---|
| CC(C)(C)/C(S)=C/C1CC1 | 61.4 ± 0.7 | [1,3] hydrogen shift |
| C1=CC1.C=C(S)C(C)(C)C | 66.3 ± 0.7 |  |
| CC(C)(C)[C-]1CC2CC2[SH+]1 | 68.7 ± 2.1 |  |
| C/C=C/CC(=S)C(C)(C)C | 69.5 ± 2.1 |  |
| C=C(C)C.S=CCC1CC1 | 69.5 ± 2.1 |  |
| C=CCCC(=S)C(C)(C)C | 71.0 ± 2.1 |  |
| CC/C=C\C(=S)C(C)(C)C | 77.2 ± 2.2 |  |
| CC/C=C/C(=S)C(C)(C)C | 84.1 ± 0.8 |  |

---

**NOC1=CN1.O/C=N/C(O)Br**

| product | barrier (kcal/mol) | kind |
|---|---|---|
| NOC1=[NH+]C1.O=C/N=C/O.[Br-] | -8.5 ± 0.8 | loss of bromide |
| Br.NOC1=NC1.O=C/N=C/O | 6.0 ± 0.8 | loss of hydrogen bromide |